Addition, calculated barrier (gas phase, electronic energies; relative to separate molecules; closed-shell steps only)

barrier in kJ/mol
FB(F)F.N#C/C=C\O | N#CC/C=[O+]\[B-](F)(F)F | 266 ± 3
O/C=C\Cl.c1c[nH]cn1 | OC[C@@H](Cl)[C@H]1C=NC=N1 | 242 ± 3
C=P(C)(C)C.O/C=C\CO | CP(C)(C)(C)OC/C=C\O | -12 ± 3
C=C(S)NO.FC(Cl)=C1CC1 | ONC(=S)CC(F)(Cl)C1CC1 | 93 ± 3
C=CO.O/C=C/OC(F)(F)F | O=CCC(CO)OC(F)(F)F | 143 ± 3
C=CO.c1cc[nH]c1 | O=CCC1C=CNC1 | 155 ± 2
O/C=C/C(F)F.c1cc[nH]c1 | O[C@@H](CC(F)F)[C@H]1C=CN=C1 | 208 ± 3
O/C=C\Cl.c1ccoc1 | O=C[C@@H](Cl)[C@@H]1C=COC1 | 157 ± 3
C=CO.N/C=C\O | NC(CO)CC=O | 104 ± 2
C=CN(C)C.CC(=O)N/C=C/O | CC(=O)/N=C/[C@@H](O)[C@H](C)N(C)C | 88 ± 4
C=P(C)(C)C.O/C=C\CCl | CP(C)(C)(C)O/C=C\CCl | -34 ± 3
Br.COc1ccc(/C=C/O)cc1 | CO[C@]1(Br)C=C[C@H](/C=C/O)C=C1 | 135 ± 4
C=CO.Nc1ccccc1 | C=COC1C=CC=C(N)C1 | 251 ± 3
BO.O/C=C/c1ccncc1 | OBC(O)/C=C1/C=CN=CC1 | 186 ± 3
CBC.COC(=O)/C=C/O | CBCC(O)/C=C(\O)OC | 203 ± 3
C=CO.CS/C=C\O | CS/C=C\OC(C)O | 181 ± 2
C=CO.CO | COCCO | 262 ± 1
C=COC.O/C=C\Oc1ccccc1 | CO[C@@H](C)[C@@H](C=O)Oc1ccccc1 | 123 ± 2
Nc1ccccc1.O/C=C/F | NC1=CC=C[C@@H]([C@@H](F)C=O)C1 | 162 ± 3
COC/C=C/O.FB(F)F | COCC/C=[O+]\[B-](F)(F)F | 239 ± 3
CC(=O)O/C=C/O.F | CC(=O)OCC(O)F | 165 ± 2
O/C=C\S.O=CO | OCOC(O)C=S | 201 ± 2
CN(C)/C=C/O.CS | CSC(CO)N(C)C | 108 ± 2
CS.O/C=C/Br | CSC(Br)[CH-][OH2+] | 235 ± 2
N#C/C=C\O.c1c[nH]cn1 | N#C/C=C\OC1CN=CN1 | 133 ± 3